Easiest reactions found, calculated (gas phase, electronic energies; products apart; closed-shell steps only; machine-learned potential, ±1 kcal/mol)

From CS(=O)(=O)CC(=N)c1ccc(F)cc1
- CS(=O)(=O)CC#N.Fc1ccccc1: barrier 103.8 kcal/mol, energy change +14.2 kcal/mol